Substituent effects on [R]COC with silane, calculated (gas phase, electronic energies; reactants and products apart; closed-shell steps only; lowest routes found; from a machine-learned potential)

R = difluoromethyl: COCC(F)F.[SiH4] → C.FC(F)CO[SiH3]

| R | barrier (kcal/mol) | reaction energy (kcal/mol) |
|---|---|---|
| cyanomethyl | 67.7 ± 0.5 | -41.9 ± 0.5 |
| trifluoromethyl | 67.6 ± 0.6 | -42.6 ± 0.6 |
| fluoromethyl | 66.8 ± 0.5 | -42.3 ± 0.4 |
| ethyl | 67.6 ± 0.5 | -42.4 ± 0.4 |
| methoxymethyl | 66.8 ± 0.5 | -44.6 ± 0.5 |
| bromo | 70.9 ± 0.4 | -40.5 ± 0.4 |
| chloromethyl | 66.9 ± 0.5 | -42.4 ± 0.4 |
| difluoromethyl | 67.3 ± 0.5 | -42.3 ± 0.5 |
| allyl | 69.1 ± 0.5 | -42.3 ± 0.5 |
| methylsulfonyl | 67.3 ± 0.6 | -42.4 ± 0.6 |
| H | 67.9 ± 0.3 | -42.1 ± 0.3 |
| amino | 68.6 ± 0.4 | -42.5 ± 0.4 |
| ethynyl | 69.6 ± 0.5 | -40.7 ± 0.4 |